Lowest calculated barriers found (gas phase, electronic energies; reactants and products apart; closed-shell steps only; from a machine-learned potential)

reactant: C/C=C(\CC)C1=C(O)CNN1
product: CCC(CC)=C1NNCC1=O
barrier: 23 ± 1 kcal/mol
reaction energy: -12 ± 1 kcal/mol

reactant: C/C=C(\CC)C1=C(O)CNN1
product: C/C=C(\CC)[C-]1[NH+]=NCC1O
barrier: 52 ± 1 kcal/mol
reaction energy: 8 ± 1 kcal/mol

reactant: C/C=C(\CC)C1=C(O)CNN1
product: CC.CC=C=C1NNCC1=O
barrier: 81 ± 1 kcal/mol
reaction energy: 25 ± 1 kcal/mol

reactant: C/C=C(\CC)C1=C(O)CNN1
product: C/C=C(\CC)C(=C=O)NNC
barrier: 85 ± 1 kcal/mol
reaction energy: 15 ± 1 kcal/mol

reactant: CC1=C(C=O)NC1
product: C=C(C)C(=N)C=O
barrier: 31 ± 1 kcal/mol
reaction energy: -16 ± 1 kcal/mol

reactant: CC1=C(C=O)NC1
product: C=C1CN/C1=C/O
barrier: 39 ± 1 kcal/mol
reaction energy: 10 ± 1 kcal/mol

reactant: CC1=C(C=O)NC1
product: CC1C=[NH+]/C1=C/[O-]
barrier: 48 ± 1 kcal/mol
reaction energy: 24 ± 1 kcal/mol

reactant: CC1=C(C=O)NC1
product: CC1=CN/C1=C\O
barrier: 72 ± 1 kcal/mol
reaction energy: 10 ± 1 kcal/mol

reactant: C=COC=C.Oc1ccoc1
product: C=CO[C@H]1C[C@H]2C=C(O)[C@@H]1O2
barrier: 20 ± 1 kcal/mol
reaction energy: -18 ± 1 kcal/mol

reactant: C=COC=C.Oc1ccoc1
product: C=COC(C)Oc1ccoc1
barrier: 38 ± 1 kcal/mol
reaction energy: -23 ± 1 kcal/mol

reactant: C=COC=C.Oc1ccoc1
product: C=CO/C=C/C1OCC=C1O
barrier: 49 ± 1 kcal/mol
reaction energy: -8 ± 1 kcal/mol

reactant: C=COC=C.Oc1ccoc1
product: C=CO/C=C\C1C=C(O)CO1
barrier: 49 ± 1 kcal/mol
reaction energy: -9 ± 1 kcal/mol

reactant: C=COC=C.Oc1ccoc1
product: OC1=CO[C@H]2C[C@H]3O[C@H]3C[C@@H]12
barrier: 53 ± 1 kcal/mol
reaction energy: -24 ± 1 kcal/mol

reactant: CO[C@H](C)C#C[C@@H](C)F
product: C=O.CC=C=CC(C)F
barrier: 47 ± 1 kcal/mol
reaction energy: 8 ± 1 kcal/mol

reactant: CO[C@H](C)C#C[C@@H](C)F
product: C=CC#CC(C)OC.F
barrier: 60 ± 1 kcal/mol
reaction energy: 12 ± 1 kcal/mol

reactant: CO[C@H](C)C#C[C@@H](C)F
product: CC=C=C=C(C)OC.F
barrier: 69 ± 1 kcal/mol
reaction energy: 12 ± 1 kcal/mol

reactant: CO[C@H](C)C#C[C@@H](C)F
product: C=CC#CC(C)F.CO
barrier: 71 ± 1 kcal/mol
reaction energy: 16 ± 1 kcal/mol

reactant: CCN1CON=C1C
product: C=NCC.CC#[N+][O-]
barrier: 54 ± 1 kcal/mol
reaction energy: 43 ± 1 kcal/mol

reactant: CCN1CON=C1C
product: CCN(C=O)C(C)=N
barrier: 55 ± 2 kcal/mol
reaction energy: -45 ± 1 kcal/mol

reactant: CCN1CON=C1C
product: C=C.CC1=NCON1
barrier: 59 ± 1 kcal/mol
reaction energy: 27 ± 1 kcal/mol

reactant: CCN1CON=C1C
product: C=O.CCN=C=NC
barrier: 67 ± 1 kcal/mol
reaction energy: 6 ± 1 kcal/mol

reactant: CCN1CON=C1C
product: CC[N+]1=CO[N-]C1C
barrier: 73 ± 1 kcal/mol
reaction energy: 41 ± 1 kcal/mol

reactant: CCN1CON=C1C
product: CCN1CC1(C)N=O
barrier: 76 ± 1 kcal/mol
reaction energy: 37 ± 1 kcal/mol

reactant: CCN1CON=C1C
product: CCC/N=C(/C)N=O
barrier: 95 ± 1 kcal/mol
reaction energy: 24 ± 2 kcal/mol

reactant: CCN1CON=C1C
product: C=C(N=O)N(C)CC
barrier: 105 ± 2 kcal/mol
reaction energy: 34 ± 1 kcal/mol

reactant: Cn1osn(S)cc1N
product: C/N=C(N)/C=[N+](/S)S[O-]
barrier: 9 ± 1 kcal/mol
reaction energy: -29 ± 1 kcal/mol

reactant: Cn1osn(S)cc1N
product: C/N=C(\N)C1N(S)S1=O
barrier: 16 ± 1 kcal/mol
reaction energy: -34 ± 1 kcal/mol

reactant: Cn1osn(S)cc1N
product: C/N=C(/N)C1N(S)S1=O
barrier: 17 ± 1 kcal/mol
reaction energy: -31 ± 1 kcal/mol

reactant: C=C(C)/N=C(\Cl)ON
product: CC1=NC(Cl)(ON)C1
barrier: 44 ± 1 kcal/mol
reaction energy: 6 ± 1 kcal/mol

reactant: C=C(C)/N=C(\Cl)ON
product: C=C(C)NC1(Cl)NO1
barrier: 57 ± 1 kcal/mol
reaction energy: 11 ± 1 kcal/mol

reactant: C=C(C)/N=C(\Cl)ON
product: C/C(CCl)=N\[C]ON
barrier: 61 ± 1 kcal/mol
reaction energy: 35 ± 1 kcal/mol

reactant: C=C(C)/N=C(\Cl)ON
product: NOC(Cl)N=C1CC1
barrier: 78 ± 2 kcal/mol
reaction energy: 30 ± 1 kcal/mol

reactant: O=C=NC(O)OO
product: N#CO.O=COO
barrier: 30 ± 1 kcal/mol
reaction energy: 23 ± 1 kcal/mol

reactant: O=C=NC(O)OO
product: O=C=NC=O.OO
barrier: 46 ± 1 kcal/mol
reaction energy: 10 ± 1 kcal/mol

reactant: O=C=NC(O)OO
product: OC1=NC(O)OO1
barrier: 60 ± 1 kcal/mol
reaction energy: -1 ± 1 kcal/mol

reactant: O=C=NC(O)OO
product: O=C/N=C(\O)OO
barrier: 65 ± 1 kcal/mol
reaction energy: -5 ± 1 kcal/mol